Isomers, calculated energies in kcal/mol (gas phase, no zero-point energy; best shapes found; from a machine-learned potential, ±0.6 kcal/mol)

C/C(O)=C1\CCC1=S < C/C(O)=C1/CCC1=S < C=C(O)C(=C)C(=C)S < C=C(O)C1=C(S)CC1 < C/C(O)=C1\CC=C1S < OC1=C2CCC2(S)C1
0, 6, 14, 15, 18, 48

CN(C)CC(=O)O/N=C\Cl < CN(C)/C=C(/O)O/N=C\Cl < CN(C)CC(=O)ON[C]Cl
0, 22, 32